Computed reactions, easiest found (electronic energies, gas phase; relative to separate molecules; products apart, ions in contact)

CS.O=[N+]([O-])/C=C/O
- C[S-].O=[N+](O)/C=C/O: ΔE +40 ± 2 kcal/mol, barrier 43 ± 2 kcal/mol
- CO[N+](=O)/C=C/O.[SH-]: ΔE +54 ± 2 kcal/mol, barrier 65 ± 2 kcal/mol
- CON(/C=C/O)OS: ΔE +24 ± 1 kcal/mol, barrier 78 ± 2 kcal/mol

CO/C=C/[N+](=O)[O-].CS
- COC(C[N+](=O)[O-])SC: ΔE -21 ± 1 kcal/mol, barrier 42 ± 1 kcal/mol

CC#C/C=C/[N+](=O)[O-].CS
- CC#C/C=C/[N+]([O-])(O)SC: ΔE +19 ± 1 kcal/mol, barrier 36 ± 2 kcal/mol

CS.O=[N+]([O-])/C=C/C1CC1
- CSON(O)/C=C/C1CC1: ΔE +14 ± 1 kcal/mol, barrier 35 ± 2 kcal/mol
- CS[N+]([O-])(O)/C=C/C1CC1: ΔE +20 ± 1 kcal/mol, barrier 39 ± 1 kcal/mol
- CSC(C[N+](=O)[O-])C1CC1: ΔE -22 ± 1 kcal/mol, barrier 47 ± 1 kcal/mol
- C=[SH+].[O-]N(O)/C=C/C1CC1: ΔE +50 ± 2 kcal/mol, barrier 51 ± 2 kcal/mol

CS.O=[N+]([O-])/C=C\C1CC1
- CSON(O)/C=C\C1CC1: ΔE +10 ± 1 kcal/mol, barrier 38 ± 2 kcal/mol
- CO[N+](=O)/C=C\C1CC1.[SH-]: ΔE +48 ± 2 kcal/mol, barrier 79 ± 2 kcal/mol

CS.O=[N+]([O-])/C=C\S
- C=[SH+].[O-]N(O)/C=C\S: ΔE +46 ± 2 kcal/mol, barrier 46 ± 2 kcal/mol

CS.O=[N+]([O-])/C=C/CO
- CSC(/C=[N+](/[O-])O)CO: ΔE -10 ± 1 kcal/mol, barrier 18 ± 1 kcal/mol
- CO[N+](=O)/C=C/CO.[SH-]: ΔE +52 ± 2 kcal/mol, barrier 65 ± 2 kcal/mol
- C[SH]=O.O=N/C=C/CO: ΔE +16 ± 1 kcal/mol, barrier 68 ± 1 kcal/mol

CC#C/C=C\[N+](=O)[O-].CS
- CC#C/C=C\N(O)OSC: ΔE +9 ± 1 kcal/mol, barrier 32 ± 2 kcal/mol